Ring opening: 16 computed examples (gas phase, no zero-point energy; closed-shell steps only; machine-learned potential)

barrier, reaction energy in kcal/mol
C[C@@H]1C(C#N)=C[C@@H]1N → C/C=C(C#N)\C=C\N: 25.3 ± 0.6, -15.5 ± 0.6
CC[C@@H]1CC2=C1NCC[C@@H]2F → C=C1/C(=C/CC)NCCC1F: 38.0 ± 0.8, -5.8 ± 0.8
C=C(F)C1(CC)C=NC1=S → C=C(F)/C(=C/N=C=S)CC: 23.6 ± 0.7, -29.7 ± 0.7
CC(=S)C1C=NNC1 → C=[NH+]/N=C\C=C(\C)[S-]: 51.4 ± 0.6, +20.8 ± 0.6
CP(C)C1C[CH+]CCC1 → C=CCCC[CH+]P(C)C: 6.2 ± 0.6, -0.5 ± 0.6
C=C1C(Cl)=CC1CC → C=C=C(Cl)/C=C/CC: 40.3 ± 0.6, +8.2 ± 0.6
N/C(S)=C1/CO1 → C=C([O-])C(=[NH2+])S: 21.5 ± 2.0, -16.8 ± 0.4
CNC1=C(C)NC1(C)C → CNC(C(C)=N)=C(C)C: 32.2 ± 0.6, -13.1 ± 0.7
C[C@@H]1N[C@@H]2N[C@@H]21 → CC1[CH-][NH+]=CN1: 42.0 ± 2.0, +1.3 ± 0.4
CC1=CSC1C → C/C=C(\C)C=S: 26.2 ± 0.4, -4.9 ± 0.5
C[C@@]1(C(=N)F)N[C@H]1N → C/C(NC=[NH2+])=C(/[NH-])F: 45.6 ± 0.6, +10.0 ± 0.6
CNCC1=CCC1 → C=CC(=C)CNC: 35.5 ± 0.5, -9.7 ± 0.5
O[C@@H]1N[C@H]1OP → O[CH-]/[NH+]=C/OP: 42.7 ± 0.4, +36.7 ± 0.5
C1N[SiH2]C12CN2 → [SiH2-]NCC1=[NH+]C1: 66.8 ± 2.0, +58.7 ± 2.0
C1N[SiH2]C12CN2 → [CH2-]/[NH+]=C1/CN[SiH2]1: 43.9 ± 0.5, +18.9 ± 0.4
CC1=C(C)OC(C)(Cl)N1 → C/C(Cl)=[NH+]/C(C)=C(/C)[O-]: 38.5 ± 0.6, +23.2 ± 0.7